Loss of water, calculated (gas phase, electronic energies; products apart; closed-shell steps only; from a machine-learned potential, ±0.7 kcal/mol)

reaction energy, barrier in kcal/mol
CS/C(C)=C(\C)C(N)O | C=C(SC)/C(C)=C/N.O | 9.1 | 48.5
CC1(O)CCNC=C1N | CC1=C(N)C=NCC1.O | 8.6 | 63.0
C/C(F)=C(\C(C)O)N(O)Cl | C=C/C(=C(\C)F)N(O)Cl.O | 12.9 | 70.2
CC(CN)/C(O)=C/CCF | CC(=C=CCCF)CN.O | 32.1 | 90.7